Isomers, calculated energies in kcal/mol (gas phase, no zero-point energy; best shapes found; from a machine-learned potential, ±0.5 kcal/mol)

isomer,energy
C=C(CC)NC=N,0
CC/C(C)=N/C=N,1
C=C(CC)N1CN1,44
C=[NH+][N-]C(=C)CC,45

isomer,energy
CC(Cl)OS(C)(=O)=O,0
CS(=O)(=O)OCCCl,5
C=S(=O)(O)OC(C)Cl,48